Computed activation energies (gas phase, electronic energies; from a machine-learned potential)

Reactant: N#C[C@@H]1S[C@H]1F
Product: N#C/C=C(/F)S
Barrier: 212 ± 9 kJ/mol

Reactant: N#C[C@@H]1S[C@H]1F
Product: N#C[C-]1[SH+]C1F
Barrier: 264 ± 2 kJ/mol

Reactant: N#C[C@@H]1S[C@H]1F
Product: N#CC(F)C=S
Barrier: 284 ± 9 kJ/mol

Reactant: N#C[C@@H]1S[C@H]1F
Product: N#C/C=C/SF
Barrier: 306 ± 9 kJ/mol

Reactant: N#C[C@@H]1S[C@H]1F
Product: F.N#CC1=CS1
Barrier: 317 ± 2 kJ/mol

* * *

Reactant: N[C@@H]1OC[C@]1(Br)CCC=O
Product: C=O.N/C=C(/Br)CCC=O
Barrier: 196 ± 3 kJ/mol

Reactant: N[C@@H]1OC[C@]1(Br)CCC=O
Product: C=C(Br)CCC=O.NC=O
Barrier: 223 ± 3 kJ/mol

Reactant: N[C@@H]1OC[C@]1(Br)CCC=O
Product: Br.NC1=C(CCC=O)CO1
Barrier: 249 ± 3 kJ/mol

Reactant: N[C@@H]1OC[C@]1(Br)CCC=O
Product: Br.NC1OC=C1CCC=O
Barrier: 268 ± 3 kJ/mol

Reactant: N[C@@H]1OC[C@]1(Br)CCC=O
Product: CC[C@@]1(Br)CO[C@H]1NC=O
Barrier: 349 ± 3 kJ/mol